Calculated relative energies of isomers, kcal/mol (gas phase, no zero-point energy; best shapes found; machine-learned potential, ±0.8 kcal/mol)

CCNC(C)(SC#N)C(C)=O  0.0
CNCO/C(C)=C(\C)SC#N  19.1
CCNO/C(C)=C(\C)SC#N  45.6

---

O=P(O)(O)OC(CO)CF  0.0
OP1(O)(O)OCC(CF)O1  7.5
O=P([O-])([OH2+])OC(CO)CF  33.6
OCC1(CF)OP1(O)(O)O  48.7

---

C=NCC(BC)C1=NN=CC1=O  0.0
C=N[C@H]1[C@H](BC)[C@@]12N=NC=C2O  8.3
C=[N+]=CC12C[BH-](C)OC1=CN=N2  18.6
C=N[C@H]1[C@H](BC)[C@@]12N=[NH+][C-]=C2O  46.8

---

O=P1(O)OCC(O)C(CO)O1  0.0
O=P(O)(O)OC[C@H](O)[C@@H]1CO1  15.1
OP1(O)(O)OCC(C2CO2)O1  24.1

---

CC1=C(N)C=CBC1  0.0
C=C1CBCC=C1N  7.2
C=C1C=[BH-]CCC1=[NH2+]  29.7
C[C@]12CBC[C@H]1C2=N  31.5
CC12CB1CC=C2N  37.4
C=C1CBC[C-]=C1[NH3+]  75.4

---

C=NCOC(O)(C#N)C#CN  0.0
CN(C=O)OC(=C=CN)C#N  7.3
CN1COC(C#N)(C=C=N)O1  9.7
CN1COC(C#N)(C#CN)O1  25.0
CN(CO)OC(=C=C=N)C#N  28.1